Reactions found by calculation (electronic energies, gas phase; reactants and products apart; closed-shell steps only; machine-learned potential)

CC1[CH:1]=[C:2]1CCl.[SiH3]CC(=[CH2:3])[OH:4] → C[C@@H]1[C@@H:1]([CH2:3]C(C[SiH3])=[O:4])[C@@H:2]1CCl (addition): broken O4–H5; formed C1–C3, C2–H5; activation energy 17 ± 1 kcal/mol, energy change -61 ± 1 kcal/mol

CC1[CH:1]=[C:2]1CCl.OC(=[CH2:3])[CH2:4][SiH3] → C[C@H]1[C@@H:1]([CH2:3]/C(O)=[CH:4]/[SiH3])[C@@H:2]1CCl (addition): broken C4–H5; formed C1–C3, C2–H5; activation energy 23 ± 1 kcal/mol, energy change -53 ± 1 kcal/mol

C=C(C[SiH3])[OH:3].CC1[CH:1]=[C:2]1CCl → C=C(C[SiH3])[O:3][C@:2]1(CCl)[C@@H](C)[CH2:1]1 (addition): broken O3–H4; formed C1–H4, C2–O3; activation energy 44 ± 1 kcal/mol, energy change -41 ± 1 kcal/mol

* * *

CC1C(=S)C(=O)[O:3][CH2:2][NH:1]1 → CC(C(=S)C(=O)[OH:3])[N:1]=[CH2:2] (rearrangement): broken N1–H4, C2–O3; formed O3–H4; activation energy 40 ± 1 kcal/mol, energy change +6 ± 1 kcal/mol

CC1N[CH2:1][O:2][C:3](=O)C1=[S:4] → CC(N[CH:1]=[O:2])C(=[C:3]=O)[SH:4] (rearrangement): broken C1–H5, O2–C3; formed S4–H5; activation energy 47 ± 1 kcal/mol, energy change +1 ± 1 kcal/mol

CC1[NH:1]COC(=O)[C:2]1=[S:3] → C[C@H]1[N:1]2COC(=O)[C@@:2]12[SH:3] (rearrangement): broken N1–H4; formed N1–C2, S3–H4; activation energy 47 ± 1 kcal/mol, energy change +9 ± 1 kcal/mol

C[CH:1]1C(=[S:4])C(=O)O[CH2:3][NH:2]1 → C/[CH:1]=C(\C(=O)O[CH:3]=[NH:2])[SH:4] (rearrangement): broken C1–N2, C3–H5; formed S4–H5; activation energy 62 ± 1 kcal/mol, energy change +5 ± 1 kcal/mol

CC1N[CH2:1][O:2][C:3](=O)C1=S → CC(N[CH:1]=[O:2])C(=S)[CH:3]=O (rearrangement): broken C1–H4, O2–C3; formed C3–H4; activation energy 71 ± 1 kcal/mol, energy change -1 ± 1 kcal/mol

* * *

C[C:1]#C[O:2][CH2:3][S:4][P:5](C)[OH:6] → C[CH:1]=C=[O:2].C[P:5]=[O:6].[CH2:3]=[S:4] (fragmentation): broken O2–C3, S4–P5, O6–H7; formed C1–H7; activation energy 33 ± 1 kcal/mol, energy change +26 ± 1 kcal/mol

CC#COC[S:1][P:2](C)[OH:3] → CC#COC[SH:1].C[P:2]=[O:3] (fragmentation): broken S1–P2, O3–H4; formed S1–H4; activation energy 47 ± 1 kcal/mol, energy change +37 ± 1 kcal/mol

C[C:1]#COC[S:2][P:3](C)O → C[C:1]1([P:3](C)O)[C]OC[S:2]1 (rearrangement): broken S2–P3; formed C1–S2, C1–P3; activation energy 52 ± 1 kcal/mol, energy change +12 ± 1 kcal/mol

CC#COCS[P:1]([CH3:2])[OH:3] → CC#COCS[P:1]=[CH2:2].[OH2:3] (loss of water): broken P1–O3, C2–H4; formed O3–H4; activation energy 68 ± 1 kcal/mol, energy change +39 ± 1 kcal/mol

* * *

N[C@@H:1]1[C@H:2](Cl)[C@@:3]1(C=O)[O:4][F:5] → N/[CH:1]=[C:2](\Cl)[C:3](C=O)=[O:4].[FH:5] (loss of hydrogen fluoride): broken C1–C3, C2–H6, O4–F5; formed F5–H6; activation energy 7 ± 1 kcal/mol, energy change -92 ± 1 kcal/mol

N[C@@H:1]1[C@H](Cl)[C@@:2]1(C=O)[O:3][F:4] → N[C:1]C(Cl)[C:2](C=O)=[O:3].[FH:4] (loss of hydrogen fluoride): broken C1–C2, C1–H5, O3–F4; formed F4–H5; activation energy 10 ± 1 kcal/mol, energy change -53 ± 1 kcal/mol

* * *

O=N/C=C(\Cl)[C:2](N=O)([NH2:1])[F:3] → O=N/C=C(\Cl)[C:2](N=O)=[NH:1].[FH:3] (loss of hydrogen fluoride): broken N1–H4, C2–F3; formed F3–H4; activation energy 48 ± 2 kcal/mol, energy change +15 ± 2 kcal/mol

N[C:1](N=O)([F:2])/[C:3](Cl)=C/N=O → N/[C:1](=N/[O-])[C:3](Cl)(C=[N+]=O)[F:2] ([1,2] shift of a group): broken C1–F2; formed F2–C3; activation energy 53 ± 2 kcal/mol, energy change +13 ± 2 kcal/mol

NC(F)(N=O)/C(Cl)=[CH:1]/N=[O:2] → NC(F)(N=O)C(Cl)=[C:1]=N[OH:2] ([1,3] hydrogen shift): broken C1–H3; formed O2–H3; activation energy 62 ± 1 kcal/mol, energy change +3 ± 1 kcal/mol

NC(F)(N=O)/[C:1](Cl)=[CH:2]/N=O → N[C@@](F)(N=O)[C@H:1](Cl)[C:2]#[N+][O-] ([1,2] hydrogen shift): broken C2–H3; formed C1–H3; activation energy 66 ± 1 kcal/mol, energy change -3 ± 1 kcal/mol

* * *

CC1C(C=[O:3])=[CH:2]1.SN1COC1[CH3:1] → C[C@H]1/C(=C/[OH:3])[C@@H:2]1[CH2:1][C@@H]1OCN1S (addition): broken C1–H4; formed C1–C2, H4–O3; activation energy 54 ± 1 kcal/mol, energy change -33 ± 1 kcal/mol

* * *

CNCC[CH:1]=[O:2].O=[c:3]1[nH:4][cH:5]c(O)[o:6]1 → CNCC[C@H:1]([OH:2])[C@@H:5](C(O)=[O:6])[N:4]=[C:3]=O (two become one): broken C3–O6, N4–H7; formed C1–C5, O2–H7; activation energy 29 ± 1 kcal/mol, energy change -30 ± 1 kcal/mol

CNCCC=O.Oc1c[nH:2]c(=[O:1])o1 → CNCCC=O.Oc1c[n:2]c([OH:1])o1 (hydrogen shift, carried by another molecule): broken N2–H3; formed O1–H3; activation energy 37 ± 1 kcal/mol, energy change +11 ± 1 kcal/mol

CNC[CH2:1]C=[O:2].O=c1[nH][cH:3][c:4](O)o1 → CNC/[CH:1]=C\[O:2][C:4]1(O)OC(=O)N[CH2:3]1 (addition): broken C1–H5; formed O2–C4, H5–C3; activation energy 38 ± 1 kcal/mol, energy change -16 ± 1 kcal/mol

* * *

C=[N+](C(C)=[O:2])[CH2:1]C=O → C=[N+](C(C)=[OH+:2])/[CH:1]=C/[O-] ([1,4] hydrogen shift): broken C1–H3; formed H3–O2; activation energy 59 ± 1 kcal/mol, energy change +55 ± 2 kcal/mol

* * *

NNCO[CH2:1][CH:2](CO)[OH:3] → NNCO/[CH:1]=[CH:2]/CO.[OH2:3] (loss of water): broken C1–H4, C2–O3; formed O3–H4; activation energy 74 ± 1 kcal/mol, energy change +9 ± 1 kcal/mol

NNCOC[CH:1](O)[CH2:2][OH:3] → NNCOC[C:1](O)=[CH2:2].[OH2:3] (loss of water): broken C1–H4, C2–O3; formed O3–H4; activation energy 78 ± 1 kcal/mol, energy change +6 ± 1 kcal/mol

NNCOC[CH:1](O)[CH2:2][OH:3] → NNCOC[CH2:1]O.[CH2:2]=[O:3] (loss of formaldehyde): broken C1–C2, O3–H4; formed C1–H4; activation energy 106 ± 1 kcal/mol, energy change +23 ± 1 kcal/mol

* * *

C[P:2]1COC[CH2:3]1.N[NH:1]SCS → C[P:2](COC[CH3:3])[N:1](N)SCS (two become one): broken N1–H4, P2–C3; formed N1–P2, H4–C3; activation energy 83 ± 1 kcal/mol, energy change -11 ± 1 kcal/mol

* * *

C=C1CC([OH:2])=[N:1]C1 → C=C1CC(=[O:2])[NH:1]C1 ([1,3] hydrogen shift): broken O2–H3; formed N1–H3; activation energy 40 ± 1 kcal/mol, energy change -11 ± 1 kcal/mol

OC1=NC[C:2](=[CH2:1])[CH2:3]1 → OC1=NC[C@@H:2]2[CH2:1][C@H:3]12 (rearrangement): broken C3–H4; formed C1–C3, C2–H4; activation energy 70 ± 1 kcal/mol, energy change +6 ± 1 kcal/mol

C=C1CC(O)=[N:2][CH2:1]1 → C=C1CC(O)=[NH+:2][CH-:1]1 ([1,2] hydrogen shift): broken C1–H3; formed N2–H3; activation energy 80 ± 1 kcal/mol, energy change +44 ± 1 kcal/mol

C=C1CN=[C:1]([OH:2])[CH2:3]1 → C=C(CN=[C:1]=[O:2])[CH3:3] (rearrangement): broken C1–C3, O2–H4; formed C3–H4; activation energy 81 ± 1 kcal/mol, energy change -1 ± 1 kcal/mol

C1C([OH:4])=[N:3]C[C:2]1=[CH2:1] → C1C(=[O:4])[N:3]2C[C:2]12[CH3:1] (rearrangement): broken O4–H5; formed C1–H5, C2–N3; activation energy 87 ± 1 kcal/mol, energy change +26 ± 1 kcal/mol

* * *

CCC(=[C:1]=S)[CH2:2][S:3][CH2:4]O → CCC([CH:1]=S)=[CH2:2].O[CH:4]=[S:3] (fragmentation): broken C2–S3, C4–H5; formed C1–H5; activation energy 42 ± 1 kcal/mol, energy change +4 ± 1 kcal/mol

CCC(=C=S)C[S:1][CH2:2][OH:3] → CCC(=C=S)C[SH:1].[CH2:2]=[O:3] (loss of formaldehyde): broken S1–C2, O3–H4; formed S1–H4; activation energy 54 ± 1 kcal/mol, energy change +21 ± 1 kcal/mol

OCSC[C:3](=C=[S:4])[CH2:2][CH3:1] → OCSC[C:3]#C[SH:4].[CH2:1]=[CH2:2] (loss of ethylene): broken C1–H5, C2–C3; formed S4–H5; activation energy 62 ± 1 kcal/mol, energy change +42 ± 1 kcal/mol

OCSCC([CH2:2][CH3:1])=[C:3]=S → OCSCC(=[CH2:2])[C:3](=S)[CH3:1] ([1,3] shift of a group): broken C1–C2; formed C1–C3; activation energy 88 ± 1 kcal/mol, energy change -5 ± 1 kcal/mol